Calculated relative energies of isomers, eV (gas phase, no zero-point energy; best shapes found; machine-learned potential)

| isomer | energy |
|---|---|
| N=CCC(O)C=O | 0.00 |
| N[C@H]1C[C@H]1OC=O | 0.26 ± 0.02 |
| N[C@@H]1C[C@H]2O[C@H]2O1 | 0.36 ± 0.02 |
| N=CC[C@H]1O[C@H]1O | 0.79 ± 0.02 |
| O=C1CCNOC1 | 1.19 ± 0.02 |
| OC1C=CCNO1 | 1.43 ± 0.02 |
| C1C[C@H]2O[C@H]2ON1 | 2.04 ± 0.02 |
| O=C/C=C\C[NH2+][O-] | 2.62 ± 0.02 |
| O=NCCC1[CH-][OH+]1 | 5.52 ± 0.02 |

---

| isomer | energy |
|---|---|
| CC1=NC(C)C(F)=C1 | 0.00 |
| CC1=NCC=C(F)C1 | 0.06 ± 0.02 |
| CC1=C[C@H](F)[C@H]2CN12 | 0.93 ± 0.02 |

---

| isomer | energy |
|---|---|
| C[C@]1(N)N[C@@H](NO)/C1=N/P | 0.00 |
| C/C(N)=C(/C=N\O)N(N)P | 0.37 ± 0.03 |
| CC(=N)C(/C=N/O)N(N)P | 0.42 ± 0.03 |
| CC(=N)/C(=C/NO)N(N)P | 0.65 ± 0.03 |
| CC(=N)/C(=C\NO)N(N)P | 0.74 ± 0.03 |
| CC1=C(N(N)P)C(NO)N1 | 1.42 ± 0.03 |
| C[C@H]1N[C@H](N[O-])/C1=[N+](/N)P | 3.00 ± 0.09 |
| C/C(=[C-]\N([NH3+])P)N/C=N\O | 3.56 ± 0.03 |

---

| isomer | energy |
|---|---|
| C=C1C[C@H]2C[C@@H]1[Si@H](F)C2 | 0.00 |
| C=C1C[C@H]2C[C@H](F)[Si@@H]1C2 | 2.43 ± 0.03 |
| C=C(C)[Si@H]1CC=C[C@@H]1F | 2.74 ± 0.03 |